[1,6] hydrogen shift, calculated barrier and reaction energy (gas phase, electronic energies; closed-shell steps only; from a machine-learned potential, ±0.6 kcal/mol)

(barrier, reaction energy; kcal/mol)
C1=CCC2N=C2N=1>>[C]1C=CC2NC2=N1  40  3
C/N=N/CC#N>>C=N[N-]CC#[NH+]  63  59
C#CC1=C([C]NC)C1>>C=C=C1CC1=C=NC  48  -27
C/C=N/C/N=[NH+]\[BH2-]/C(F)=N/C>>C/C=N/C=N/N[BH2-]/C(F)=[NH+]/C  18  -4
C=C([SiH3])C1(N)CN=C=NC1=O>>C=C([SiH3])C1(N)C=N[C]N=C1O  85  29